Computed reactions, easiest found (gas phase, no zero-point energy; relative to separate molecules; ±0.4 kcal/mol)

**C#CC1CS1.[SiH4]**

| product | barrier (kcal/mol) | reaction energy (kcal/mol) |
|---|---|---|
| C=C([SiH3])C1CS1 | 52.4 | -44.8 |